Calculated reactions, lowest barriers found (gas phase, electronic energies; reactants and products apart; from a machine-learned potential)

CO.[N-]=[N+]=NCN

| product | reaction energy (kcal/mol) | barrier (kcal/mol) | kind |
|---|---|---|---|
| C=N.CO.[N-]=[N+]=N | 20.0 ± 0.5 | 21.6 ± 0.5 |  |

ON=C=C(F)/N=C1\CC(Cl)S1

| product | reaction energy (kcal/mol) | barrier (kcal/mol) | kind |
|---|---|---|---|
| O/N=C/C(F)=N\C1=CC(Cl)S1 | -16.4 ± 0.8 | 26.0 ± 0.8 | [1,5] hydrogen shift |

CN=[N+]=[N-].P

| product | reaction energy (kcal/mol) | barrier (kcal/mol) | kind |
|---|---|---|---|
| C/N=N/N=[PH3] | 4.8 ± 0.3 | 21.2 ± 0.4 | addition |
| CN(P)N=N | -15.4 ± 0.3 | 35.4 ± 0.4 | addition |

[N-]=[N+]=NCc1ccc(Cl)cc1.[SiH4]

| product | reaction energy (kcal/mol) | barrier (kcal/mol) | kind |
|---|---|---|---|
| N#N.[SiH3]NCc1ccc(Cl)cc1 | -88.2 ± 0.8 | 40.3 ± 0.9 |  |
| [N-]=[N+]=NCC1=CCC(Cl)=CC1[SiH3] | 1.1 ± 0.9 | 47.8 ± 0.9 | addition |
| [N-]=[N+]=NCC1=CC([SiH3])C(Cl)=CC1 | 0.9 ± 0.9 | 47.8 ± 0.8 | addition |

C=C1NCCC1(O)F

| product | reaction energy (kcal/mol) | barrier (kcal/mol) | kind |
|---|---|---|---|
| C[C@]12NCC[C@@]1(F)O2 | 10.7 ± 0.6 | 39.2 ± 0.6 |  |
| C=C1NCCC1=O.F | 6.8 ± 0.6 | 39.2 ± 0.6 | loss of hydrogen fluoride |
| C=C1NCC=C1O.F | 15.5 ± 0.6 | 56.0 ± 0.6 | loss of hydrogen fluoride |
| C=C(NCC)C(=O)F | -4.5 ± 0.6 | 85.4 ± 0.6 |  |
| C=NC(=C)C(C)(O)F | 14.8 ± 0.6 | 114.0 ± 0.6 |  |

BO.SCc1ccccc1

| product | reaction energy (kcal/mol) | barrier (kcal/mol) | kind |
|---|---|---|---|
| OBC1(CS)C=CC=CC1 | 1.8 ± 0.7 | 39.4 ± 0.8 | addition |
| OBC1C=CCC(CS)=C1 | -0.6 ± 0.7 | 45.4 ± 0.8 | addition |
| OB[C@@H]1C=C[C@@H](CS)C=C1 | 2.4 ± 0.7 | 45.4 ± 0.8 | addition |
| OBC1C=CCC=C1CS | 0.8 ± 0.7 | 46.3 ± 0.8 | addition |
| OBC1(CS)C=CCC=C1 | 1.8 ± 0.7 | 46.5 ± 0.7 | addition |
| BOC1C=CC=C(CS)C1 | 19.5 ± 0.7 | 65.6 ± 0.8 | addition |
| BOC1C=C(CS)C=CC1 | 19.2 ± 0.7 | 65.6 ± 0.8 | addition |

C#[N+][O-].Fc1ccc(CS)cc1

| product | reaction energy (kcal/mol) | barrier (kcal/mol) | kind |
|---|---|---|---|
| O/N=C\SCc1ccc(F)cc1 | -32.5 ± 0.8 | 14.3 ± 0.8 | addition |
| Fc1ccc(CS)cc1.[C-]#[N+]O | 14.7 ± 0.8 | 32.9 ± 0.8 |  |

NCC1(C(N)=O)CCC1

| product | reaction energy (kcal/mol) | barrier (kcal/mol) | kind |
|---|---|---|---|
| N=C(O)C1(CN)CCC1 | 12.8 ± 0.6 | 46.6 ± 0.6 | [1,3] hydrogen shift |
| C=N.NC(O)=C1CCC1 | 51.7 ± 0.6 | 55.5 ± 0.6 |  |
| N=C=O.NCC1CCC1 | 20.8 ± 0.6 | 88.9 ± 0.6 | loss of isocyanic acid |